Computed reactions, easiest found (electronic energies, gas phase; reactants and products apart; closed-shell steps only)

N#CS[C@]1(F)OCO[C@H]2CN21

| product | reaction energy (kcal/mol) | barrier (kcal/mol) | kind |
|---|---|---|---|
| C=O.N#CS/C(F)=N/CC=O | 7.3 ± 0.8 | 41.4 ± 0.8 | loss of formaldehyde |
| N#CN1CC1OCOC(F)=S | 5.9 ± 0.8 | 41.4 ± 0.8 |  |
| FC1=NCC(N=C=S)OCO1 | -27.5 ± 0.8 | 46.2 ± 0.8 |  |
| CC1=NC(F)(SC#N)OCO1 | -33.2 ± 0.8 | 60.1 ± 2.1 |  |
| N#CSC1(F)NC[C]OCO1 | 40.7 ± 0.8 | 66.2 ± 0.8 |  |


C[C@H]1S[C@@]1(C#N)[C@@H](N)O

| product | reaction energy (kcal/mol) | barrier (kcal/mol) | kind |
|---|---|---|---|
| C[C@H]1S[C@@]1(C#N)C=O.N | 14.0 ± 0.6 | 43.5 ± 0.6 | loss of ammonia |
| CC1SC1=C=N.NC=O | 36.0 ± 0.6 | 50.0 ± 0.6 |  |
| C/C=[S+]\[C-](C#N)C(N)O | 33.8 ± 0.6 | 53.6 ± 0.6 | ring opening |
| CC1SC1=C=N.N=CO | 46.7 ± 0.6 | 59.7 ± 0.6 |  |
| C=C[C@](S)(C#N)[C@@H](N)O | 6.1 ± 0.6 | 60.5 ± 0.7 |  |
| C[C@H]1S[C@@]1(C#N)C=N.O | 15.2 ± 0.6 | 60.8 ± 0.6 | loss of water |
| C[C@H]1S[C@]12C(=N)O[C@@H]2N | 10.3 ± 0.6 | 80.6 ± 0.7 |  |


CC(C)CC([SiH3])Br

| product | reaction energy (kcal/mol) | barrier (kcal/mol) | kind |
|---|---|---|---|
| CC(C)CC[SiH2]Br | -35.4 ± 0.5 | 49.0 ± 0.5 |  |
| Br.CC(C)/C=C/[SiH3] | 19.0 ± 0.5 | 52.3 ± 0.5 | loss of hydrogen bromide |
| CC(C)C(Br)C[SiH3] | -1.4 ± 0.5 | 59.6 ± 0.5 |  |
| Br.CC(C)CC=[SiH2] | 39.6 ± 0.5 | 66.8 ± 2.1 | loss of hydrogen bromide |
| Br.C=C(C)CC[SiH3] | 20.1 ± 0.5 | 81.3 ± 2.1 | loss of hydrogen bromide |
| CC(C[SiH3])CCBr | 0.9 ± 0.5 | 91.3 ± 0.5 |  |


C/C=C(/N)C#CC(=O)C(C)N

| product | reaction energy (kcal/mol) | barrier (kcal/mol) | kind |
|---|---|---|---|
| CCC(=N)C#CC(=O)C(C)N | -0.2 ± 0.8 | 66.7 ± 0.8 | [1,3] hydrogen shift |
| C#CC(=O)C(C)N.CC=C=N | 36.1 ± 0.8 | 91.0 ± 0.8 |  |


[BH3-][O+]1CC1CC=C

| product | reaction energy (kcal/mol) | barrier (kcal/mol) | kind |
|---|---|---|---|
| BOCCCC=C | -58.8 ± 0.5 | 38.4 ± 0.5 |  |
| BOC(C)CC=C | -62.8 ± 0.5 | 41.0 ± 0.5 |  |
| [BH3-]/[O+]=C/CCC=C | -20.0 ± 0.5 | 46.6 ± 0.5 |  |
| BO.C=CCC=C | -44.1 ± 0.5 | 50.3 ± 0.5 |  |


CCCC(C)(Cl)CCCl

| product | reaction energy (kcal/mol) | barrier (kcal/mol) | kind |
|---|---|---|---|
| CC/C=C(\C)CCCl.Cl | 19.9 ± 0.6 | 49.7 ± 0.6 | loss of hydrogen chloride |
| C=C(CCC)CCCl.Cl | 21.0 ± 0.6 | 50.8 ± 0.6 | loss of hydrogen chloride |
| CCC/C(C)=C\CCl.Cl | 19.8 ± 0.6 | 51.2 ± 0.6 | loss of hydrogen chloride |
| C=CC(C)(Cl)CCC.Cl | 19.6 ± 0.6 | 63.1 ± 0.6 | loss of hydrogen chloride |


C=C(F)C1=NC1.C=NSC=O

| product | reaction energy (kcal/mol) | barrier (kcal/mol) | kind |
|---|---|---|---|
| O=CSN1CCC(F)=C2CN21 | -1.1 ± 0.8 | 30.2 ± 0.8 | [4+2] cycloaddition |
| C=NSC1OCC(F)=C2CN21 | 3.4 ± 0.8 | 38.5 ± 0.8 | [4+2] cycloaddition |
| C=NSC(O)N1C=C1C(=C)F | 20.9 ± 0.8 | 48.2 ± 0.8 | addition |
| C=NS[C@H](O)[C@]1(C(=C)F)C=N1 | -9.7 ± 0.8 | 50.5 ± 0.8 | addition |


CCC1CCC(F)=C1C

| product | reaction energy (kcal/mol) | barrier (kcal/mol) | kind |
|---|---|---|---|
| C=C.CC1=CCCC1F | 26.0 ± 0.6 | 64.1 ± 0.6 | loss of ethylene |
| CC.CC1=CCC=C1F | 20.0 ± 0.6 | 79.1 ± 0.7 | loss of ethane |
| CC[C@H]1C[C@H]2[C@@H](F)[C@@]12C | 31.6 ± 0.7 | 86.8 ± 2.1 |  |
| CCC1CC=C=C1C.F | 73.6 ± 0.7 | 110.0 ± 0.7 | loss of hydrogen fluoride |


CN1SC1(C)N

| product | reaction energy (kcal/mol) | barrier (kcal/mol) | kind |
|---|---|---|---|
| CC(=[NH2+])N(C)[S-] | -15.2 ± 0.4 | 11.8 ± 0.4 | ring opening |
| C=C(N)N(C)S | 0.1 ± 0.4 | 38.4 ± 0.5 |  |
| CC(=N)[NH+](C)[S-] | 5.9 ± 0.5 | 43.7 ± 0.4 |  |


CC(=O)N[N+](=O)[O-]

| product | reaction energy (kcal/mol) | barrier (kcal/mol) | kind |
|---|---|---|---|
| CC(=O)O[N+](=N)[O-] | 10.2 ± 0.5 | 33.9 ± 0.5 | [1,3] shift of a group |
| CC(=O)/N=[N+](\[O-])O | 13.4 ± 0.5 | 40.4 ± 0.5 | [1,3] hydrogen shift |
| CC(=N)O[N+](=O)[O-] | 25.3 ± 0.5 | 43.4 ± 0.5 | [1,3] shift of a group |


C[SiH2]OC(=S)C1CC1(C)C

| product | reaction energy (kcal/mol) | barrier (kcal/mol) | kind |
|---|---|---|---|
| C=C(C)C/C=C(/S)O[SiH2]C | 10.9 ± 0.7 | 51.0 ± 0.7 |  |
| C[SiH2]OCC(C)(C)C=C=S | 13.5 ± 0.7 | 62.1 ± 2.1 |  |
| C=C(C(=S)O[SiH2]C)C(C)C | -4.3 ± 0.7 | 84.4 ± 2.1 |  |


C/N=C/CN.CC(=C=S)CN

| product | reaction energy (kcal/mol) | barrier (kcal/mol) | kind |
|---|---|---|---|
| C=C(CN)C(=S)C(CN)NC | -17.7 ± 0.8 | 37.1 ± 0.8 | addition |
| C=N[C@H](CN)[C@](C)(C=S)CN | -20.7 ± 0.8 | 42.5 ± 2.1 | addition |